Easiest reactions found, calculated (gas phase, electronic energies; reactants and products apart; from a machine-learned potential, ±3 kJ/mol)

# C/C=C/[C@H](C)[C@@H](C)C#N

| product | barrier (kJ/mol) | reaction energy (kJ/mol) | kind |
|---|---|---|---|
| CC=C=NC(C)/C=C/C | 214 | 132 | [3,3] sigmatropic shift |
| C[C@H]1C[C@@H](C)[C@@]1(C)C#N | 306 | 3 |  |
| CC=C=CC.CC=C=N | 351 | 264 |  |

# CN1SC1=O.S=C=C1NS1

| product | barrier (kJ/mol) | reaction energy (kJ/mol) | kind |
|---|---|---|---|
| CN1SC1(O)C(=S)C1=NS1 | 90 | -118 | addition |

# CCCOC(C)(Br)C=S

| product | barrier (kJ/mol) | reaction energy (kJ/mol) | kind |
|---|---|---|---|
| Br.CCCOC(C)=C=S | 182 | 110 | loss of hydrogen bromide |
| CC(=O)C=S.CCCBr | 250 | 20 |  |
| C=C(Br)C=S.CCCO | 308 | 86 |  |
| CC(Br)=C=S.CCCO | 328 | 100 |  |

# C=CCC(CCl)NCF

| product | barrier (kJ/mol) | reaction energy (kJ/mol) | kind |
|---|---|---|---|
| C=CCC(CCl)N=C.F | 217 | 59 | loss of hydrogen fluoride |
| C=C/C=C/CCl.NCF | 303 | 59 |  |
| FCN1CCCC1CCl | 349 | -43 |  |
| FCN[C@H]1CCC[C@H]1Cl | 424 | -80 |  |